Partners for N#CC[SiH3]: lowest computed barriers found (electronic energies, gas phase; reactants and products apart; ±0.5 kcal/mol)

| partner | products | barrier (kcal/mol) | reaction energy (kcal/mol) |
|---|---|---|---|
| dimethylborane | CB(C)N=CC[SiH3] | 10 | -35 |
| methyl vinyl ether | COC(C)N=C=C[SiH3] | 35 | -1 |
| dimethylamine | CC#N.CN(C)[SiH3] | 27 | -12 |
| aniline | N=C1C=CC=CC1C(=N)C[SiH3] | 39 | 20 |
| pyrrole | N#CC[SiH2]C1C=CCN1 | 40 | 0 |
| hydroxylamine | N#CC[SiH2]ON.[H][H] | 29 | -18 |